Calculated reactions (electronic energies, gas phase; closed-shell steps only)

# CCCONCC=O
* C=N.CCCOC=O, barrier 2.22 ± 0.02 eV
* CC[C@@H]1ONC[C@H]1O, barrier 3.49 ± 0.02 eV

# N/C=C(/CN)CBr
* N=C/C(=C\Br)CN.[H][H], barrier 3.38 ± 0.02 eV
* NCC1(CBr)CN1, barrier 3.63 ± 0.02 eV

# CCCC1CSC1(C)C
* C=C(C)C(CS)CCC, barrier 2.35 ± 0.09 eV
* C=CCCC.CC(C)=S, barrier 2.78 ± 0.09 eV
* C=C(CCC)C(C)(C)S, barrier 3.04 ± 0.09 eV

# N=C1C[B-]1(CO)[SH+]C1=COCC1
* N=CCB(CO)SC1=COCC1, barrier 0.90 ± 0.04 eV